Calculated start, saddle point and product (electronic energies, gas phase; from a machine-learned potential, ±0.8 kcal/mol)

NN1NCCC2=C1CCO2 → C1=C2OCCC2=NNC1.N (loss of ammonia)

21
reactant, positions in Å
N -0.0 2.4 -0.5
N 0.0 1.3 0.4
N -1.3 1.1 0.9
C -1.4 -0.1 1.7
C -1.2 -1.4 0.8
C -0.1 -1.0 -0.1
C 0.4 0.2 -0.2
C 1.6 0.1 -1.2
C 1.7 -1.5 -1.3
O 0.5 -2.0 -0.8
H -0.9 2.3 -1.0
H -0.1 3.3 0.0
H -1.5 1.9 1.6
H -2.3 -0.1 2.3
H -0.5 -0.2 2.5
H -1.0 -2.2 1.4
H -2.2 -1.5 0.3
H 1.3 0.5 -2.2
H 2.5 0.5 -0.9
H 2.5 -1.8 -0.7
H 1.8 -1.8 -2.4

21
transition state, 57.3 kcal/mol above the reactant
N -1.2 1.3 -0.9
N -0.2 1.4 0.3
N -1.2 1.2 1.4
C -1.5 -0.2 1.7
C -1.3 -1.1 0.4
C 0.1 -0.9 0.0
C 0.7 0.3 0.2
C 1.9 0.3 -0.7
C 2.1 -1.2 -0.9
O 0.8 -1.8 -0.7
H -1.9 2.0 -0.7
H -0.7 1.5 -1.7
H -0.7 1.6 2.2
H -2.5 -0.3 2.0
H -0.9 -0.6 2.5
H -1.8 -2.0 0.3
H -1.5 0.2 -0.7
H 1.7 0.8 -1.7
H 2.8 0.8 -0.3
H 2.7 -1.6 -0.1
H 2.4 -1.5 -1.9

21
product, -22.6 kcal/mol relative to the reactant
N -1.1 0.7 -2.1
N 0.2 1.4 1.0
N -1.1 1.1 1.4
C -1.4 -0.2 2.1
C -0.9 -1.2 1.1
C 0.1 -0.9 0.4
C 0.8 0.4 0.5
C 2.0 0.3 -0.3
C 1.8 -0.9 -1.2
O 0.8 -1.7 -0.5
H -1.4 1.1 -1.2
H -1.5 1.3 -2.8
H -1.4 1.9 2.0
H -2.4 -0.2 2.3
H -0.8 -0.3 3.0
H -1.4 -2.2 1.1
H -1.7 -0.2 -2.1
H 2.2 1.3 -0.8
H 2.9 0.2 0.4
H 2.7 -1.5 -1.4
H 1.3 -0.5 -2.1

Bond lengths, start to saddle to product (Å; atoms in order): N1–N2 1.42, 1.53, 3.39; C5–H17 1.09, 1.68, 3.48; N1–H17 4.54, 1.15, 1.01


CCN(OC(F)CN)C(C)=O → CC/N=C(\C)O.NCC(=O)F

24
reactant, positions in Å
C 0.7 -2.1 1.2
C 0.2 -0.7 1.7
N 0.3 0.3 0.6
O -0.6 0.0 -0.4
C -0.0 0.1 -1.6
F 0.7 -1.1 -1.8
C -1.1 0.2 -2.7
N -2.1 -0.9 -2.6
C 0.4 1.7 0.9
C 1.2 2.0 2.1
O -0.0 2.5 0.1
H 0.1 -2.4 0.4
H 0.6 -2.8 2.0
H 1.7 -2.0 0.9
H 0.8 -0.4 2.5
H -0.9 -0.8 2.0
H 0.7 0.9 -1.7
H -0.7 0.2 -3.6
H -1.7 1.1 -2.5
H -1.6 -1.8 -2.8
H -2.5 -0.9 -1.7
H 2.1 1.4 2.3
H 0.6 1.9 3.0
H 1.5 3.1 2.1

24
transition state, 48.3 kcal/mol above the reactant
C 1.5 -2.2 1.7
C 1.0 -0.7 1.8
N 1.3 -0.1 0.5
O -0.4 -0.6 -0.4
C -0.4 -0.1 -1.6
F 0.1 -0.8 -2.6
C -1.8 0.4 -2.1
N -2.8 -0.6 -2.4
C 1.0 1.2 0.4
C 0.5 2.1 1.5
O 1.1 1.7 -0.8
H 1.0 -2.7 0.9
H 1.3 -2.7 2.7
H 2.6 -2.2 1.6
H 1.6 -0.2 2.5
H -0.0 -0.7 2.0
H 0.3 0.9 -1.5
H -1.7 1.1 -2.9
H -2.2 1.1 -1.2
H -2.4 -1.2 -3.2
H -2.9 -1.2 -1.6
H 1.2 2.0 2.4
H -0.4 1.7 1.8
H 0.5 3.1 1.2

24
product, -31.2 kcal/mol relative to the reactant
C 2.0 -1.9 1.2
C 1.6 -0.5 1.5
N 1.6 0.3 0.3
O -1.5 -1.2 0.6
C -1.4 -1.0 -0.6
F -0.8 -1.9 -1.4
C -2.0 0.1 -1.4
N -2.7 -0.2 -2.6
C 0.9 1.4 0.2
C 0.1 2.0 1.3
O 1.0 2.1 -0.9
H 1.3 -2.4 0.5
H 2.1 -2.5 2.1
H 3.0 -1.9 0.7
H 2.3 -0.0 2.2
H 0.6 -0.5 2.0
H 1.6 1.6 -1.5
H -1.1 0.8 -1.7
H -2.6 0.7 -0.8
H -2.1 -0.7 -3.3
H -3.4 -0.8 -2.4
H 0.6 2.2 2.2
H -0.7 1.3 1.5
H -0.4 2.9 0.9

Changing bonds at start, saddle and product (Å; atoms numbered as listed): N3–O4 1.41, 2.00, 3.43; C5–H17 1.09, 1.22, 4.10; O11–H17 2.50, 1.39, 0.97